Computed reactions, easiest found (electronic energies, gas phase; machine-learned potential, ±0.03 eV)

Reactant: CC1[O+]([BH-]2C3NC23C)C12C=C2
Product: C[C@@H]1OB[C@@]2(C)N[C@H]2[C@@H]2C=C12
Reaction energy: -3.72 eV
Barrier: 0.02 eV